Easiest reactions found, calculated (gas phase, no zero-point energy; relative to separate molecules; ±3 kJ/mol)

{
 "reactant": "BCC=O.C=NCC#CS",
 "reactions_kj_mol": [
  {
   "product": "BCC(O)C(=C=S)CN=C",
   "barrier": 45,
   "reaction_energy": -127,
   "type": "addition"
  },
  {
   "product": "BCC(O)C(S)=C=CN=C",
   "barrier": 125,
   "reaction_energy": -78,
   "type": "addition"
  },
  {
   "product": "BCCOC(=C=S)CN=C",
   "barrier": 143,
   "reaction_energy": -61,
   "type": "addition"
  }
 ]
}


{
 "reactant": "F.NCc1ccco1",
 "reactions_kj_mol": [
  {
   "product": "NCC1(F)C=CCO1",
   "barrier": 183,
   "reaction_energy": -8,
   "type": "addition"
  },
  {
   "product": "NCC1(F)CC=CO1",
   "barrier": 193,
   "reaction_energy": -20,
   "type": "addition"
  },
  {
   "product": "NCC1=CC(F)CO1",
   "barrier": 204,
   "reaction_energy": 10,
   "type": "addition"
  },
  {
   "product": "NCC1=CCC(F)O1",
   "barrier": 206,
   "reaction_energy": -14,
   "type": "addition"
  },
  {
   "product": "NC[C@H]1OC=C[C@@H]1F",
   "barrier": 214,
   "reaction_energy": 15,
   "type": "addition"
  },
  {
   "product": "NC[C@H]1C=C[C@H](F)O1",
   "barrier": 220,
   "reaction_energy": 0,
   "type": "addition"
  }
 ]
}


{
 "reactant": "C=C/C=C/OC.O=CCF",
 "reactions_kj_mol": [
  {
   "product": "CO[C@H]1C=CC[C@H](CF)O1",
   "barrier": 78,
   "reaction_energy": -132,
   "type": "[4+2] cycloaddition"
  },
  {
   "product": "C/C=C\\C(OC)C(=O)CF",
   "barrier": 157,
   "reaction_energy": -90,
   "type": "addition"
  },
  {
   "product": "C=CCC(OC)O/C=C\\F",
   "barrier": 162,
   "reaction_energy": -23,
   "type": "addition"
  },
  {
   "product": "CO/C=C/C(C)O/C=C\\F",
   "barrier": 166,
   "reaction_energy": -19,
   "type": "addition"
  }
 ]
}


{
 "reactant": "C=[O+][O-].CS(=O)(=O)C=O",
 "reactions_kj_mol": [
  {
   "product": "CS(=O)OCOOC=O",
   "barrier": -18,
   "reaction_energy": -252
  },
  {
   "product": "CS1(=O)(C=O)OCOO1",
   "barrier": 30,
   "reaction_energy": -52,
   "type": "[3+2] cycloaddition"
  }
 ]
}